Ring closure (ring of 4), calculated (gas phase, electronic energies; closed-shell steps only; machine-learned potential)

barrier, reaction energy in kcal/mol
O=C=CC=S>>O=C1C=CS1  5.7 ± 0.3  0.9 ± 0.4
C=NC(=C)C(C)=C=S>>C=NC1=C(C)C(=S)C1  27.4 ± 0.6  -4.9 ± 0.6
C=C(Cl)C(C)=S>>CC1=C(Cl)CS1  28.7 ± 0.4  -1.0 ± 0.4
N/C=C/C=O>>NC1C=CO1  36.7 ± 0.4  28.7 ± 0.3
C=CC(C)=C=CC=C=O>>CC1=CC/C1=C/C=C=O  37.2 ± 0.4  -5.7 ± 0.4
C=N/C=C\SC>>CSC1C=NC1  44.2 ± 0.4  7.6 ± 0.4
O=C/C=C/F>>FC1C=CO1  44.6 ± 0.4  23.4 ± 0.4
N#CC/C=C/C=O>>N#CCC1C=CO1  52.5 ± 0.5  25.2 ± 0.5
CC/C=C\C=O>>CCC1C=CO1  53.5 ± 0.2  23.9 ± 0.3
C=CC=O>>C1=COC1  55.6 ± 0.2  28.1 ± 0.2